Reactions found by calculation (gas phase, no zero-point energy; products apart)

CC1=CC[CH:2]([NH:1]C)[NH:3]1>>CC1=CC[CH:2]=[N:3]1.C[NH2:1]
broken N1-C2, N3-H4; formed N1-H4
Ea = 200 ± 2 kJ/mol, ΔE = 58 ± 2 kJ/mol

C[NH:1][CH:2]1N[C:4](C)=C[CH2:3]1>>C/[N:1]=[CH:2]/N[CH:4](C)C=[CH2:3]
broken N1-H5, C2-C3; formed C4-H5
Ea = 325 ± 2 kJ/mol, ΔE = 41 ± 2 kJ/mol

C[CH:1]=C=[C:2](C)[CH2:3][CH:4](C)N>>C[C:4](N)=[CH2:3].C[CH2:1]C#[C:2]C
broken C2-C3, C4-H5; formed C1-H5
Ea = 224 ± 3 kJ/mol, ΔE = 72 ± 3 kJ/mol

CC=C=C(C)[CH2:1][CH:2](C)[NH2:3]>>CC=C=C(C)/[CH:1]=[CH:2]/C.[NH3:3]
broken C1-H4, C2-N3; formed N3-H4
Ea = 280 ± 3 kJ/mol, ΔE = 46 ± 3 kJ/mol

CC(CC(C)[NH2:3])=[C:2]=[CH:1]C>>CC1=[CH:2][C@@H:1](C)[NH:3][C@H](C)C1
broken N3-H4; formed C1-N3, C2-H4
Ea = 423 ± 3 kJ/mol, ΔE = -116 ± 3 kJ/mol

C[C@H](F)C(=O)[C@H:1]([NH2:2])[F:3]>>CC(F)C(=O)[CH:1]=[NH:2].[FH:3]
broken C1-F3, N2-H4; formed F3-H4
Ea = 202 ± 2 kJ/mol, ΔE = 65 ± 2 kJ/mol

C[C@H:1](F)C([C@H](N)F)=[O:2]>>C/[C:1](F)=C(/C(N)F)[OH:2]
broken C1-H3; formed O2-H3
Ea = 308 ± 2 kJ/mol, ΔE = 34 ± 2 kJ/mol

C[C@H](F)C(=[O:1])[C@H:2](N)F>>CC(F)/C([OH:1])=[C:2](/N)F
broken C2-H3; formed O1-H3
Ea = 316 ± 2 kJ/mol, ΔE = 41 ± 2 kJ/mol

C[C:1]1([OH:2])C(N)=[N:3]1>>C[C:1](C(N)=[NH:3])=[O:2]
broken C1-N3, O2-H4; formed N3-H4
Ea = 116 ± 9 kJ/mol, ΔE = -139 ± 2 kJ/mol

C[C:1]1([OH:2])[N:3]=[C:4]1[NH2:5]>>C[C:1](=[O:2])[C:4]#[N:3].[NH3:5]
broken C1-N3, O2-H6, C4-N5; formed N5-H6
Ea = 128 ± 9 kJ/mol, ΔE = -61 ± 2 kJ/mol

NC1=[N:3][C:2]1(O)[CH3:1]>>NC([C:2](O)=[CH2:1])=[NH:3]
broken C1-H4, C2-N3; formed N3-H4
Ea = 200 ± 9 kJ/mol, ΔE = -102 ± 2 kJ/mol

C[C:1]1([OH:2])N=[C:3]1N>>C[C:1]1=N[C:3]1(N)[OH:2]
broken C1-O2; formed O2-C3
Ea = 230 ± 2 kJ/mol, ΔE = 17 ± 2 kJ/mol

C[C:1]1([OH:2])N=C1[NH2:3]>>C[C:1]1=NC1=[NH:3].[OH2:2]
broken C1-O2, N3-H4; formed O2-H4
Ea = 251 ± 2 kJ/mol, ΔE = 96 ± 2 kJ/mol